Substituent effects on [R]C1=CC1 with chloride, computed (gas phase, electronic energies; relative to the pair in contact; lowest routes found)

R = carboxymethyl: O=C(O)CC1=CC1.[Cl-] → [CH-]=C(CCl)CC(=O)O

barrier, eV
CC(=O)C1=CC1.[Cl-] → [CH-]=C(CCl)C(C)=O: 1.30 ± 0.02
C1=C(C2CO2)C1.[Cl-] → [CH-]=C(CCl)C1CO1: 1.48 ± 0.02
FCC1=CC1.[Cl-] → [CH-]=C(CF)CCl: 1.49 ± 0.02
O=C(O)CC1=CC1.[Cl-] → [CH-]=C(CCl)CC(=O)O: 1.50 ± 0.03
C1=C(c2cccs2)C1.[Cl-] → [CH-]=C(CCl)c1cccs1: 1.67 ± 0.09
O=C(O)C1=CC1.[Cl-] → [CH-]=C(CCl)C(=O)O: 1.69 ± 0.09
CC(C)C1=CC1.[Cl-] → [CH-]=C(CCl)C(C)C: 1.79 ± 0.09
CC(=O)CC1=CC1.[Cl-] → [CH-]=C(CCl)CC(C)=O: 1.82 ± 0.02
OC1=CC1.[Cl-] → [CH-]=C(O)CCl: 1.90 ± 0.02